Addition: 6 computed examples (gas phase, electronic energies; relative to separate molecules; ±3 kJ/mol)

(barrier, reaction energy; kJ/mol)
C=P.O=C(O)c1ccc[nH]1>>CPOC(=O)c1ccc[nH]1  51  -139
[N-]=[N+]=N.c1cc[nH]c1>>[N-]=[N+]=NC1C=CNC1  125  23
C1=CCC=C1.[SiH3]c1ccc[nH]1>>[SiH3]C1=CCC(C2C=CC=C2)N1  163  3
S.c1cc[nH]c1>>SC1C=CNC1  183  18
Clc1ccc[nH]1.c1c[nH]cn1>>ClC1=CC[C@H]([C@H]2C=NC=N2)N1  193  50
CC#Cc1ccc[nH]1.[SiH4]>>CC([SiH3])=C=C1CC=CN1  209  -16